Partners for COC(=O)/C=C/C1CC1: lowest computed barriers found (gas phase, electronic energies; reactants and products apart; closed-shell steps only; ±3 kJ/mol)

acetic acid: COC(=O)CC(OC(C)=O)C1CC1, barrier 122 kJ/mol, ΔE -64 kJ/mol
hydrogen bromide: C=CC1CC1.COC(=O)Br, barrier 240 kJ/mol, ΔE 41 kJ/mol
boron trifluoride: COC(=O)[C@H](F)[C@@H](B(F)F)C1CC1, barrier 202 kJ/mol, ΔE 101 kJ/mol
phosphaethene: COC1=CC(C2CC2)CPO1, barrier 89 kJ/mol, ΔE -104 kJ/mol
hydroxylamine: CO/C(O)=C/C(NO)C1CC1, barrier 85 kJ/mol, ΔE 16 kJ/mol